Calculated reactions (gas phase, electronic energies; relative to separate molecules)

From COCN=C=CCO
- C=N/C=C\CO.C=O: barrier 194 ± 3 kJ/mol  (loss of formaldehyde)
- C=C=NCOC.C=O: barrier 272 ± 2 kJ/mol  (loss of formaldehyde)
- C=C=C=NCOC.O: barrier 293 ± 2 kJ/mol  (loss of water)


From CC(C)[C@@H](N=N)[C@@H](C)N
- CC(C)/C=N\N.CC=N: barrier 166 ± 3 kJ/mol
- CC(C)/C=N/N.CC=N: barrier 168 ± 3 kJ/mol
- C=CC.CC(N)/C=N/N: barrier 217 ± 3 kJ/mol  (loss of propene)
- CC(C)/C(=N/N)C(C)N: barrier 304 ± 3 kJ/mol  ([1,3] hydrogen shift)
- C.CC(C)C(C=N)N=N: barrier 366 ± 9 kJ/mol  (loss of methane)
- CC(C)[C@H]1N[C@@H]1C.N=N: barrier 400 ± 9 kJ/mol
- CC(C)CN=N.CC=N: barrier 412 ± 3 kJ/mol


From C=NC(=S)SN.C=NC(C)(N)F
- CC(N)(F)N1CN=C(SN)SC1: barrier 62 ± 4 kJ/mol  ([4+2] cycloaddition)
- CC(N)(F)N1CCN=C(SN)S1: barrier 118 ± 4 kJ/mol  ([4+2] cycloaddition)
- CC(N)(F)/N=C/C/N=C(\S)SN: barrier 151 ± 4 kJ/mol  (addition)